Easiest reactions found, calculated (electronic energies, gas phase; products apart; closed-shell steps only)

reaction, barrier, reaction energy (kcal/mol)
CCN/C=C(/C)CF>>C=C.CC(C=N)CF,59 ± 1,19 ± 1
CCN/C=C(/C)CF>>CC/N=C/C(C)CF,65 ± 1,-4 ± 1
CCN/C=C(/C)CF>>C.C=N/C=C(/C)CF,87 ± 2,16 ± 1
CNN(S)CN>>C/N=N/CN.S,29 ± 1,3 ± 1
CNN(S)CN>>C[NH2+]N([S-])CN,29 ± 1,17 ± 1
CNN(S)CN>>C=N.CNNS,66 ± 1,24 ± 1
CNN(S)CN>>C=N.NCNS,75 ± 1,1 ± 1
COC1=C2OC=CC12>>CO[C]c1ccco1,4 ± 1,-31 ± 1
COC1=C2OC=CC12>>C#C.COC1=CC1=O,41 ± 1,4 ± 1